[R]CC(=O)O with phosphaethene (addition): calculated barriers for 12 substituents R (gas phase, no zero-point energy; relative to separate molecules; lowest routes found; from a machine-learned potential, ±0.6 kcal/mol)

R = carboxy: C=P.O=C(O)CC(=O)O → O=C(O)CC(=O)OCP

| R | barrier (kcal/mol) | reaction energy (kcal/mol) |
|---|---|---|
| 2-furyl | 27.6 | -13.6 |
| ethynyl | 27.7 | -13.4 |
| cyclopropyl | 27.9 | -13.4 |
| methylthio | 27.9 | -13.7 |
| oxiranyl | 27.9 | -13.4 |
| allyl | 28.1 | -13.4 |
| methyl | 28.1 | -13.3 |
| methoxymethyl | 28.6 | -12.1 |
| mercapto | 28.7 | -13.9 |
| carboxy | 28.8 | -13.8 |
| fluoro | 28.8 | -13.6 |
| hydroxy | 29.4 | -13.0 |